Isomers by computed energy, eV (gas phase, no zero-point energy; best shapes found; ±0.02 eV)

isomer,energy
CC/N=C(\S)SCO,0.00
C/C=N/C(S)SCO,0.45
CCN1OCSC1S,1.61
CC[NH+]1OCSC1[S-],2.41